Calculated reaction path (electronic energies, gas phase; machine-learned potential, ±0.6 kcal/mol)

C=C1CC(Br)C1=O → C=C=C=O.C=CBr (retro-[2+2] cycloaddition)

12
reactant, positions in Å
C -1.862 0.477 0.686
C -0.665 0.139 0.214
C 0.762 0.083 0.738
C 1.253 -0.225 -0.701
Br 2.256 -1.847 -0.953
C -0.222 -0.298 -1.149
O -0.766 -0.599 -2.171
H -2.005 0.809 1.705
H -2.726 0.427 0.038
H 1.152 1.005 1.160
H 0.940 -0.741 1.426
H 1.808 0.575 -1.181

12
transition state, 63.8 kcal/mol above the reactant
C -1.689 1.011 0.232
C -0.889 -0.085 0.081
C 0.850 -0.168 0.783
C 1.698 0.037 -0.300
Br 2.426 -1.405 -1.254
C -0.965 -1.039 -0.848
O -0.992 -2.025 -1.456
H -1.759 1.493 1.198
H -2.222 1.457 -0.593
H 0.726 0.666 1.460
H 0.882 -1.132 1.271
H 1.856 0.997 -0.763

12
product, +41.9 kcal/mol relative to the reactant
C -2.370 1.098 0.231
C -1.773 -0.091 0.219
C 1.558 -0.239 0.773
C 2.199 -0.064 -0.373
Br 2.749 -1.500 -1.461
C -1.331 -0.992 -0.625
O -0.886 -1.923 -1.164
H -2.621 1.584 1.165
H -2.633 1.631 -0.676
H 1.262 0.623 1.352
H 1.312 -1.221 1.150
H 2.460 0.899 -0.781

Bond lengths, start to saddle to product (Å; atoms in order): C2–C3 1.52, 1.88, 3.38; C4–C6 1.54, 2.92, 3.66